Calculated reaction energies (gas phase, electronic energies; products apart; machine-learned potential, ±0.7 kcal/mol)

reaction, reaction energy (kcal/mol)
C[C@@H](F)O[C@H](S)[C@@](C)(N)F>>CC(=N)[C@@H](S)O[C@@H](C)F.F  17.5
C[C@@H](F)O[C@H](S)[C@@](C)(N)F>>CC(N)(F)C=S.CC(O)F  19.3